Lowest calculated barriers found (gas phase, no zero-point energy; products apart; from a machine-learned potential, ±0.6 kcal/mol)

Reactant: O=C1OC(=S)O1
Product: O=C=O.O=C=S
Barrier: 14.8 kcal/mol
Reaction energy: -50.0 kcal/mol

Reactant: CSCC1(F)CCO1
Product: CS/C=C1/CCO1.F
Barrier: 52.9 kcal/mol
Reaction energy: +20.8 kcal/mol

Reactant: CSCC1(F)CCO1
Product: C=C.CSCC(=O)F
Barrier: 61.2 kcal/mol
Reaction energy: -0.5 kcal/mol

Reactant: CSCC1(F)CCO1
Product: C=C(F)CSC.C=O
Barrier: 68.9 kcal/mol
Reaction energy: +20.0 kcal/mol

Reactant: CSCC1(F)CCO1
Product: CS/C=C(\F)CCO
Barrier: 69.4 kcal/mol
Reaction energy: +0.5 kcal/mol

Reactant: CSCC1(F)CCO1
Product: CSC1(F)CCOC1
Barrier: 72.9 kcal/mol
Reaction energy: -8.3 kcal/mol

Reactant: CSCC1(F)CCO1
Product: CSC/C(F)=C/CO
Barrier: 94.2 kcal/mol
Reaction energy: +2.7 kcal/mol